Loss of hydrogen sulfide: 6 computed examples (gas phase, electronic energies; reactants and products apart; closed-shell steps only; ±0.7 kcal/mol)

(barrier, reaction energy; kcal/mol)
O[C@]1(S)CS[C@@H]([SiH3])O1>>O=C1CSC([SiH3])O1.S  37.9  -0.5
NC(OCF)OCCCS>>C=CCOC(N)OCF.S  74.0  20.8
OC(S)C#CCN1CC1>>O=CC#CCN1CC1.S  46.2  10.9
CCOC(Br)(CC)OCCS>>C=COC(Br)(CC)OCC.S  86.5  22.6
C[C@H](F)[C@H](S)CN>>CC(F)/C=C/N.S  74.2  16.0
COC(N)(O)S.O[C@]12C[C@H]1NN2>>COC(N)=O.O[C@]12C[C@H]1NN2.S  1.3  -14.3